Calculated reactions (gas phase, electronic energies; relative to separate molecules; machine-learned potential)

**C=Nc1onnc1F.CC1=CCB1O**

| product | barrier (eV) |
|---|---|
| CC1=[B-](O)CC1C/N=C1\ON=[N+]=C1F | 0.92 ± 0.10 |
| CN(c1onnc1F)C1(C)C=CB1O | 1.28 ± 0.04 |